Computed reactions and their energies (electronic energies, gas phase; reactants and products apart; from a machine-learned potential)

Reactions of CC/C(=N\C)C(=O)O
  CC/C(=[NH+]\C)C(=O)[O-]   ΔE = 52 ± 2 kJ/mol

Reactions of C=P.OCc1cccs1
  OC[C@]12C=C[C@H](CP1)S2   ΔE = -77 ± 3 kJ/mol
  CPC1C=CS/C1=C\O   ΔE = -64 ± 3 kJ/mol

Reactions of C/C=C1/OCC=C(C)OC1=O
  C=C[C@]1(C)OC(=O)C(=O)[C@H]1C   ΔE = -81 ± 2 kJ/mol
  CC(=O)[C@H]1COC(=C=O)[C@H]1C   ΔE = 43 ± 2 kJ/mol
  C/C=C(\C=O)O/C=C\C(C)=O   ΔE = 45 ± 2 kJ/mol
  C=C1OC(=O)[C@]2(CC)OC[C@H]12   ΔE = -14 ± 2 kJ/mol
  C=C=CCO/C(=C/C)C(=O)O   ΔE = 82 ± 2 kJ/mol

Reactions of FCC(=S)OCc1ccc(Cl)cc1
  C=C1C=CC(Cl)=CC1SC(=O)CF   ΔE = 67 ± 4 kJ/mol
  FCC=S.O=Cc1ccc(Cl)cc1   ΔE = 76 ± 4 kJ/mol
  FC[C@]12OCC3=C[C@H]1C(Cl)=C[C@@H]3S2   ΔE = 310 ± 4 kJ/mol
  FC=C=S.OCc1ccc(Cl)cc1   ΔE = 176 ± 4 kJ/mol
  FC[C]S.O=Cc1ccc(Cl)cc1   ΔE = 244 ± 4 kJ/mol